Calculated reaction energies (gas phase, electronic energies; products apart; closed-shell steps only)

Reactant: C=C/N=C\O
Product: C/C=N\C=O
Reaction energy: -6.0 ± 0.3 kcal/mol

Reactant: C=C/N=C\O
Product: OC1CC=N1
Reaction energy: 14.0 ± 0.3 kcal/mol

Reactant: C=C/N=C\O
Product: C=C=NC=O.[H][H]
Reaction energy: 38.0 ± 0.3 kcal/mol

Reactant: C=C(CS)C(Cl)(Cl)/C(C)=C\C
Product: C=C[C@]1(C)C(Cl)(Cl)[C@@]1(C)CS
Reaction energy: 4.9 ± 0.8 kcal/mol

Reactant: C=C(CS)C(Cl)(Cl)/C(C)=C\C
Product: CC1=C(Cl)C(CS)=CC1C.Cl
Reaction energy: -15.8 ± 0.8 kcal/mol

Reactant: C=C(CS)C(Cl)(Cl)/C(C)=C\C
Product: C=C1CSC(C)(CC)C1(Cl)Cl
Reaction energy: -22.4 ± 0.8 kcal/mol

Reactant: C=C(CS)C(Cl)(Cl)/C(C)=C\C
Product: C=C1[C@H](S)[C@](C)(CC)C1(Cl)Cl
Reaction energy: -2.6 ± 0.8 kcal/mol

Reactant: C=C(CS)C(Cl)(Cl)/C(C)=C\C
Product: C#CCS.CCC(C)=C(Cl)Cl
Reaction energy: 33.4 ± 0.8 kcal/mol

Reactant: CC(=O)CC(O)COP(=O)(O)O
Product: CC(=O)CC1COP(O)(O)(O)O1
Reaction energy: 8.2 ± 0.8 kcal/mol

Reactant: CC(=O)CC(O)COP(=O)(O)O
Product: CC(=O)CC(O)C[OH+]P(=O)([O-])O
Reaction energy: 30.7 ± 0.8 kcal/mol

Reactant: CC(=O)CC(O)COP(=O)(O)O
Product: C=C(O)CC(C)=O.O=P(O)(O)O
Reaction energy: 14.1 ± 0.8 kcal/mol

Reactant: CC(=O)CC(O)COP(=O)(O)O
Product: C[C@]1(O)C[C@H](COP(=O)(O)O)O1
Reaction energy: 12.8 ± 0.8 kcal/mol

Reactant: CCC(C)([SiH3])NC
Product: [CH2-]/[NH+]=C(/C)CC.[SiH4]
Reaction energy: 49.6 ± 0.5 kcal/mol

Reactant: CCC(C)([SiH3])NC
Product: C/C=C(\C)[SiH3].CN
Reaction energy: 13.0 ± 0.5 kcal/mol

Reactant: CCC(C)([SiH3])NC
Product: C/C=C(/C)[SiH3].CN
Reaction energy: 13.6 ± 0.5 kcal/mol

Reactant: CCC(C)([SiH3])NC
Product: C/N=C(/C)[SiH3].CC
Reaction energy: 14.3 ± 0.5 kcal/mol